[1,3] hydrogen shift, calculated (gas phase, no zero-point energy; closed-shell steps only)

(barrier; kcal/mol)
- C[C@H]1CN[C@H](C/C(N)=C/S)C1 → C[C@H]1CN[C@H](CC(=N)CS)C1: 67.6 ± 0.8
- CCCSC(O)=C=NO → CCCSC(=O)/C=N/O: 31.2 ± 0.7
- C=CNC(=O)C(C)F → C/C=N/C(=O)C(C)F: 77.2 ± 0.6
- C=CCN(C=C)C(C)C → [CH-]=C[NH+](CC=C)C(C)C: 72.1 ± 0.6
- CC(CN)(SC(N)=O)C(O)=S → CC(CN)(SC(=N)O)C(O)=S: 50.6 ± 0.8
- C=CC(C)OC(N)=O → C=CC(C)OC(=N)O: 51.9 ± 0.6
- C[C@H]1C(=C=C(O)Cl)N[C@@H]1O → C[C@H]1/C(=C\C(=O)Cl)N[C@@H]1O: 34.8 ± 0.7
- COC#CN1OCC(S)C1=O → COC#CN1OCC(S)=C1O: 74.8 ± 0.8
- N/C(C=S)=C\F → [NH3+]/C([C-]=S)=C\F: 76.9 ± 2.0
- C[C@H]1S[C@@H]1C=C=C=C(F)S → C[C@H]1S[C@@H]1C=C=CC(F)=S: 41.7 ± 0.8
- CN(C)C(=S)C(N)N=O → CN(C)C(=S)/C(N)=N\O: 61.0 ± 0.7
- CCC1(S)C(=O)NC=C1F → CCC1(S)C(F)=CN=C1O: 55.1 ± 0.7
- CC(=O)[NH+]1CC1[SiH3] → C=C(O)[NH+]1CC1[SiH3]: 80.2 ± 0.5
- COC1CCN=C1N → COC1CCNC1=N: 54.6 ± 0.6
- COC(C)(SC)C(C)=S → C=C(S)C(C)(OC)SC: 63.7 ± 0.6